Loss of methane: 15 computed examples (gas phase, electronic energies; products apart; closed-shell steps only; machine-learned potential)

barrier, reaction energy in kJ/mol
- C=CCCB(C)C → C.CB1C=CCC1: 171 ± 2, -10 ± 2
- CB(C)CNC(C)=O → C.CB(C)CN=C=O: 360 ± 2, +64 ± 2
- CC(C)(N)CCl → C.CC(=N)CCl: 355 ± 9, +67 ± 2
- CSCB(C)C → C.C[B-]1=C[S+]1C: 250 ± 2, +142 ± 2
- CB(C)C[SiH3] → C.C/B=C\[SiH3]: 275 ± 2, +159 ± 1
- CB(C)C[SiH3] → C.CB1C[SiH2]1: 256 ± 2, +213 ± 1
- CNC(C)CS → C.CN/C=C\S: 422 ± 2, +64 ± 2
- CCC/C(=C/O)C(C)F → C.CCC/C(C=O)=C/F: 308 ± 3, +57 ± 3
- C=C(C)C(F)(F)CC → C.C#CC(F)(F)CC: 508 ± 2, +168 ± 2
- CB(C)CC(C)C → C.C=BCC(C)C: 273 ± 2, +184 ± 2
- CCC/C(=C/O)C(C)F → C.CCC/C(C=O)=C\F: 289 ± 3, +61 ± 3
- CB(C)CC(C)C → C.C/B=C\C(C)C: 263 ± 2, +184 ± 2
- C=C(C)CC1(C)C=C1C → C.C=C(C)CC1=CC1=C: 375 ± 2, +104 ± 2
- CC1NP(Cl)C(=C=S)O1 → C.S=C=C1OC=NP1Cl: 385 ± 3, +53 ± 3
- CB(C)CN(C)C → C.CB1CN(C)C1: 232 ± 2, +110 ± 2